Isomers, calculated energies in kJ/mol (gas phase, no zero-point energy; best shapes found; ±2 kJ/mol)

CO/C=N/NC=N < CO/C(C=N)=N/N < CO/C(=C\N)N=N < COC1=NNC1N < CO[C@]12NN[C@H]1N2 < COC1[N-]NC1=[NH2+]
0, 8, 54, 59, 183, 211

NC(=O)C1=CC=CC1 < C=C1CC=C1C(N)=O < NC(=O)[C@]12C=C[C@H]1C2
0, 124, 193

C/C(S)=N/OCN1NC1(C)C < C/C(S)=N/OC/N=[NH+]/[C-](C)C < C/C(S)=N/OC[N+](=N)[C-](C)C < C=C(S)NOCN1NC1(C)C
0, 5, 37, 87

CO[C@H]1C=C[C@H]2C[C@@H]1OB2O < CO[C@@H]1C=C[C@@H](B(O)O)C=C1 < CO[C@H]1[C@@H]2C=C(B(O)O)C[C@@H]21
0, 18, 55

CC(O)/C=N/N < CC(O)CN=N < C/C(O)=C\NN
0, 24, 47

C=P(C)(O)C(C)(O)CC < CCC(C)(O)P(C)CO < CCC(C)=P(C)(O)CO
0, 18, 58